Isomers by computed energy, kcal/mol (electronic energies, gas phase; best shapes found; machine-learned potential, ±0.6 kcal/mol)

isomer,energy
C=CC(=C)C(=C)Cl,0
C=C(Cl)C1=CCC1,4
C/C(Cl)=C1/C=CC1,5
ClC1=C2CCC2C1,34

isomer,energy
C=CCC/C(S)=C/N=C/CC,0
C=CCCC(=S)/C=N\CCC,9
C=CCSC(=C)/C=N\CCC,12

isomer,energy
C=CSC(=O)C(=O)C#N,0
C=COC(=S)C(=O)C#N,12
N#CC(=C=O)OCC=S,30
O=C1SC2CN=C=C1O2,53

isomer,energy
CC(F)(ON)C(=O)O,0
CC1(F)ONC1(O)O,20
CC(F)([NH2+][O-])C(=O)O,22

isomer,energy
COC(C=O)C/C=C\C(F)(F)F,0
C=C[C@@H]1O[C@H](F)[C@H](OC)C1(F)F,5
C=CC(O/C=C/OC)C(F)(F)F,19

isomer,energy
C1CC[C+](C2CCC2)C1,0
[CH+]1CCCC1C1CCC1,12
[CH+]1CCC(C2CCC2)C1,21